Calculated reactions (electronic energies, gas phase; ±3 kJ/mol)

{
 "reactant": "CC(=O)C(C)([SiH3])CCN",
 "reactions_kj_mol": [
  {
   "product": "C[C@]1([SiH3])CCN[C@]1(C)O",
   "barrier": 143
  },
  {
   "product": "C/C(O)=C(/C)[SiH3].C=CN",
   "barrier": 270
  },
  {
   "product": "CC(=[SiH2])CCN.CC=O",
   "barrier": 297,
   "type": "loss of acetaldehyde"
  },
  {
   "product": "C.CC1([SiH3])CCNC1=O",
   "barrier": 300,
   "type": "loss of methane"
  },
  {
   "product": "C/C([SiH3])=C/CN.CC=O",
   "barrier": 341,
   "type": "loss of acetaldehyde"
  },
  {
   "product": "C=C([SiH3])CCN.CC=O",
   "barrier": 348,
   "type": "loss of acetaldehyde"
  }
 ]
}

* * *

{
 "reactant": "C/N=C(\\C=O)CC(C)(F)Br",
 "reactions_kj_mol": [
  {
   "product": "C=N/C(=C\\O)CC(C)(F)Br",
   "barrier": 144,
   "type": "[1,5] hydrogen shift"
  },
  {
   "product": "Br.C=C(F)C/C(C=O)=N/C",
   "barrier": 214,
   "type": "loss of hydrogen bromide"
  },
  {
   "product": "C=C(Br)C/C(C=O)=N/C.F",
   "barrier": 260,
   "type": "loss of hydrogen fluoride"
  }
 ]
}